Calculated reactions, lowest barriers found (gas phase, no zero-point energy; reactants and products apart; closed-shell steps only; machine-learned potential)

**C=C(C)C(CO)C(S)(Cl)Cl**

| product | barrier (kcal/mol) | reaction energy (kcal/mol) | kind |
|---|---|---|---|
| C=C(C)C(CO)C(=S)Cl.Cl | 40.0 ± 0.7 | 4.5 ± 0.7 | loss of hydrogen chloride |
| CC1(C)SC(Cl)(Cl)C1CO | 46.0 ± 0.7 | -11.3 ± 0.7 |  |
| C=O.CC(C)=CC(S)(Cl)Cl | 47.0 ± 0.7 | 17.9 ± 0.7 | loss of formaldehyde |
| C[C@@H]1CSC(Cl)(Cl)[C@@H]1CO | 58.7 ± 2.1 | -21.6 ± 0.7 |  |
| CC1(C)OCC1C(S)(Cl)Cl | 65.7 ± 0.7 | 3.3 ± 0.7 |  |
| C[C@@H]1COC[C@@H]1C(S)(Cl)Cl | 74.8 ± 0.7 | -6.8 ± 0.7 |  |

**C/C(N)=C(\C)S.FC1=N[C@@H]2C[C@H]12**

| product | barrier (kcal/mol) | reaction energy (kcal/mol) | kind |
|---|---|---|---|
| CC(=N)[C@@](C)(S)[C@]1(F)N[C@@H]2C[C@@H]21 | 27.9 ± 0.8 | -27.0 ± 0.8 | addition |

**N=CC12CB1C2.PCC1=CC1**

| product | barrier (kcal/mol) | reaction energy (kcal/mol) | kind |
|---|---|---|---|
| P/C=C1\CC1C1[NH2+][B-]23CC12C3 | 26.8 ± 0.8 | -55.3 ± 0.8 |  |

**CC1=C[C@@H](N=O)[C@@H]1P**

| product | barrier (kcal/mol) | reaction energy (kcal/mol) | kind |
|---|---|---|---|
| CC(/C=C/N=O)=C\P | 29.6 ± 2.1 | -12.2 ± 2.1 | ring opening |
| CC1=CC=[N+]([O-])C1P | 29.7 ± 0.6 | -32.5 ± 0.6 | [1,2] shift of a group |
| C/C(C=P)=C/C=N/O | 36.6 ± 0.6 | -28.7 ± 0.6 |  |
| C=C1[C@@H](P)[C@H]2[C@@H]1N2O | 50.2 ± 0.6 | 9.5 ± 0.6 |  |
| C[C@@]12C[C@@H](N=O)[C@@H]1P2 | 58.6 ± 2.1 | -3.2 ± 0.6 |  |
| CC1=C/C(=N/O)C1P | 61.1 ± 0.6 | -17.5 ± 0.6 | [1,3] hydrogen shift |

**COC1(F)CS1**

| product | barrier (kcal/mol) | reaction energy (kcal/mol) | kind |
|---|---|---|---|
| CO/C(F)=C\S | 49.3 ± 0.4 | 3.7 ± 0.4 |  |
| COC(F)C=S | 52.3 ± 0.5 | 2.0 ± 0.4 |  |
| CSCC(=O)F | 58.3 ± 0.5 | -30.2 ± 0.4 |  |
| COC1=CS1.F | 60.7 ± 0.5 | 48.9 ± 0.4 | loss of hydrogen fluoride |
| COC(=S)CF | 63.4 ± 0.5 | -7.6 ± 0.4 |  |
| C=C(OC)SF | 76.6 ± 2.0 | 17.1 ± 0.4 |  |
| CF.O=C1CS1 | 80.5 ± 0.4 | 11.4 ± 0.4 | loss of fluoromethane |

**CPSC(C)C**

| product | barrier (kcal/mol) | reaction energy (kcal/mol) | kind |
|---|---|---|---|
| C=CC.CPS | 64.1 ± 0.5 | 24.3 ± 0.4 | loss of propene |

**CON(S)C(C)S**

| product | barrier (kcal/mol) | reaction energy (kcal/mol) | kind |
|---|---|---|---|
| CC(S)N=S.CO | 36.8 ± 0.5 | -1.0 ± 2.1 | loss of methanol |
| CO[NH+](S)C(C)[S-] | 39.0 ± 0.5 | 32.3 ± 0.5 | [1,3] hydrogen shift |
| C/C(S)=N\S.CO | 81.6 ± 0.5 | -24.1 ± 0.5 | loss of methanol |

**CCC1=NC[C@@H]1[C@@H](C)F**

| product | barrier (kcal/mol) | reaction energy (kcal/mol) | kind |
|---|---|---|---|
| C=N/C(=C/C(C)F)CC | 37.0 ± 0.6 | 1.2 ± 0.6 | ring opening |
| C=N/C(=C\C(C)F)CC | 39.1 ± 0.6 | 0.1 ± 0.6 | ring opening |
| C=CC1CN=C1CC.F | 59.4 ± 0.6 | 16.8 ± 0.6 | loss of hydrogen fluoride |
| C=CC(C)F.CCC#N | 59.9 ± 2.1 | 0.2 ± 0.6 | retro-[2+2] cycloaddition |
| C/C=C1\CN=C1CC.F | 61.4 ± 0.6 | 14.1 ± 0.6 | loss of hydrogen fluoride |
| C/C=C1/NC[C@@H]1[C@@H](C)F | 76.0 ± 0.7 | 6.2 ± 0.6 | [1,3] hydrogen shift |
| C/C=C1\NC[C@@H]1[C@@H](C)F | 80.7 ± 0.6 | 4.6 ± 0.6 | [1,3] hydrogen shift |

**N[C@@]12C[C@@H]1OCC2=O**

| product | barrier (kcal/mol) | reaction energy (kcal/mol) | kind |
|---|---|---|---|
| NC1=CCOCC1=O | 77.3 ± 0.6 | -16.6 ± 0.6 |  |
| NC1(C(=O)CO)C=C1 | 78.0 ± 0.6 | 27.4 ± 0.6 |  |
| N[C@@]12C[C@@H]1OC=C2O | 82.4 ± 0.6 | 12.0 ± 0.6 | [1,3] hydrogen shift |
| CC1OCC(=O)C1=N | 89.6 ± 0.6 | -11.5 ± 0.6 |  |
| N[C@H]1C[C@@H]1OC=C=O | 90.0 ± 0.6 | 35.9 ± 0.6 |  |

**CP(C)/C(=C/NN)CNO**

| product | barrier (kcal/mol) | reaction energy (kcal/mol) | kind |
|---|---|---|---|
| CP(C)/C(C=N)=C/NN.O | 62.0 ± 0.7 | -33.5 ± 0.7 | loss of water |
| CP(C)C(/C=N/N)CNO | 63.6 ± 0.7 | -5.2 ± 0.7 | [1,3] hydrogen shift |

**C/C(S)=C(/C#N)C(C)N**

| product | barrier (kcal/mol) | reaction energy (kcal/mol) | kind |
|---|---|---|---|
| CC(=S)C(=C=N)C(C)N | 39.0 ± 0.6 | 18.5 ± 0.6 | [1,5] hydrogen shift |

**CC(N)C(=S)C(N)=O**

| product | barrier (kcal/mol) | reaction energy (kcal/mol) | kind |
|---|---|---|---|
| CC(N)C(=S)C(=N)O | 48.4 ± 0.6 | 13.3 ± 0.6 | [1,3] hydrogen shift |
| C[C@@H](N)[C@]1(S)OC1=N | 49.8 ± 0.6 | 39.1 ± 0.6 |  |
| C/C(N)=C(\S)C(N)=O | 56.8 ± 0.6 | -13.0 ± 0.6 | [1,3] hydrogen shift |
| NC(=O)[C@@H]1C[C@H](N)S1 | 60.7 ± 0.6 | -1.8 ± 0.6 |  |
| CC=N.NC(O)=C=S | 62.2 ± 2.1 | 59.3 ± 0.6 |  |
| CC=N.NC(=O)C=S | 69.0 ± 2.1 | 24.0 ± 0.6 |  |